Computed reactions, easiest found (electronic energies, gas phase; reactants and products apart; closed-shell steps only; machine-learned potential)

From C/C=N/C(C)(O)O
1. CC(=O)O.CC=N; barrier 1.70 ± 0.02 eV   ΔE 0.00 ± 0.02 eV
2. C/C=N/C(C)=O.O; barrier 1.84 ± 0.02 eV   ΔE 0.22 ± 0.02 eV
3. C/C(O)=N\C(C)O; barrier 2.44 ± 0.02 eV   ΔE -0.12 ± 0.02 eV
4. C=C(O)/N=C/C.O; barrier 2.64 ± 0.02 eV   ΔE 0.89 ± 0.02 eV
5. C=CNC(C)(O)O; barrier 3.03 ± 0.02 eV   ΔE 0.21 ± 0.02 eV
6. C=C/N=C(\C)O.O; barrier 3.18 ± 0.02 eV   ΔE 0.54 ± 0.02 eV
7. C.C/C=N/C(=O)O; barrier 3.52 ± 0.02 eV   ΔE -0.07 ± 0.02 eV

---

From C[C@@]1(C(Cl)Cl)C[C@H]1Br
1. C/C(=C\CBr)C(Cl)Cl; barrier 2.22 ± 0.09 eV   ΔE -0.37 ± 0.02 eV
2. C/C(=C/Cl)C(Br)CCl; barrier 2.70 ± 0.02 eV   ΔE -0.52 ± 0.02 eV
3. C/C(Br)=C(/C)C(Cl)Cl; barrier 3.02 ± 0.03 eV   ΔE -0.37 ± 0.02 eV
4. C=C(Br)C(C)C(Cl)Cl; barrier 3.03 ± 0.03 eV   ΔE -0.32 ± 0.02 eV
5. C=C(C(Cl)Cl)C(C)Br; barrier 3.17 ± 0.09 eV   ΔE -0.32 ± 0.02 eV
6. Br.CC1(C(Cl)Cl)C=C1; barrier 3.35 ± 0.09 eV   ΔE 1.83 ± 0.03 eV

---

From CC#CC1(C)NN1C
1. C=NNC(C)=C=CC; barrier 1.76 ± 0.02 eV   ΔE -0.55 ± 0.02 eV
2. C=C=C=C(C)NNC; barrier 2.80 ± 0.03 eV   ΔE 0.00 ± 0.02 eV
3. C=C=C=C(C)N(C)N; barrier 2.89 ± 0.02 eV   ΔE 0.00 ± 0.02 eV
4. CC1=C=C(C)N(C)N1; barrier 3.15 ± 0.03 eV   ΔE -0.42 ± 0.02 eV

---

From C/C=C1/C(=N)CC1F
1. C=CC1=CCC1=N.F; barrier 2.71 ± 0.03 eV   ΔE 0.55 ± 0.02 eV
2. C/C=C(/C#N)C(C)F; barrier 3.58 ± 0.03 eV   ΔE -0.95 ± 0.02 eV
3. C/C=C1/C(N)=CC1F; barrier 3.62 ± 0.03 eV   ΔE 0.06 ± 0.02 eV

---

From CC(=O)[S+]=C=NCCl
1. C=N/C(Cl)=[S+]\C(C)=O; barrier 1.83 ± 0.03 eV   ΔE 0.24 ± 0.03 eV

---

From CCC1(Cl)CCC=N1
1. CCC1=NC=CC1.Cl; barrier 1.60 ± 0.02 eV   ΔE 0.68 ± 0.02 eV
2. CCC1=NC(Cl)CC1; barrier 1.85 ± 0.02 eV   ΔE -0.08 ± 0.02 eV
3. CCC1=CCC=N1.Cl; barrier 1.90 ± 0.02 eV   ΔE 0.70 ± 0.02 eV
4. C=C.ClC1=NCCC1; barrier 2.77 ± 0.02 eV   ΔE 1.25 ± 0.02 eV
5. CC[C@@H]1N=CC[C@@H]1Cl; barrier 2.80 ± 0.03 eV   ΔE 0.14 ± 0.02 eV

---

From CB1CCSC1(C)F
1. C=C(F)SCCBC; barrier 1.82 ± 0.02 eV   ΔE 1.32 ± 0.02 eV
2. C=CSC(C)(F)BC; barrier 1.96 ± 0.02 eV   ΔE 1.49 ± 0.02 eV
3. C[B-]1=CC[SH+]C1(C)F; barrier 2.46 ± 0.02 eV   ΔE 2.14 ± 0.02 eV
4. C/B=C\CSC(C)F; barrier 2.80 ± 0.02 eV   ΔE 1.73 ± 0.02 eV

---

From O=C1OC1(F)[BH2-]C/C=C(/P)C=[OH+]
1. C[C@@H](B[C@]1(F)OC1=O)/C(P)=C/O; barrier 0.53 ± 0.04 eV   ΔE -0.40 ± 0.04 eV
2. B[C@@]1(F)CC=C(P)[C@@H](O)C(=O)O1; barrier 1.79 ± 0.04 eV   ΔE -1.37 ± 0.04 eV

---

From CC(S)ON
1. CC=S.NO; barrier 1.81 ± 0.02 eV   ΔE 0.78 ± 0.02 eV
2. C=CON.S; barrier 2.67 ± 0.02 eV   ΔE 1.00 ± 0.02 eV
3. C=CS.NO; barrier 2.90 ± 0.02 eV   ΔE 0.90 ± 0.02 eV
4. CC(=S)ON.[H][H]; barrier 3.35 ± 0.02 eV   ΔE 0.89 ± 0.02 eV

---

From C=C1NN1CC.CC=C=C(O)S
1. C/C=C(\C(=O)S)C1(C)NN1CC; barrier 0.81 ± 0.04 eV   ΔE -2.90 ± 0.04 eV
2. C/C=C(\C(O)=S)C1(C)NN1CC; barrier 0.87 ± 0.04 eV   ΔE -2.78 ± 0.04 eV
3. C/C=C(\C[C-]1N[NH+]1CC)C(O)=S; barrier 0.89 ± 0.04 eV   ΔE -0.82 ± 0.04 eV
4. C/C=C(/CC1NN1CC)C(O)=S; barrier 1.08 ± 0.04 eV   ΔE -2.78 ± 0.04 eV
5. C/C=C(\CC1NN1CC)C(O)=S; barrier 1.12 ± 0.04 eV   ΔE -2.92 ± 0.04 eV

---

From CC1=C(OC(C)Cl)CNC1
1. C=COC1=C(C)CNC1.Cl; barrier 1.93 ± 0.03 eV   ΔE 0.98 ± 0.03 eV
2. C=CCl.CC1CNCC1=O; barrier 2.11 ± 0.03 eV   ΔE 0.41 ± 0.03 eV
3. C=NC/C(C)=C/OC(C)Cl; barrier 3.60 ± 0.03 eV   ΔE 0.56 ± 0.03 eV

---

From CCC(=C=S)SCO
1. C=O.CCC1SC1=S; barrier 1.63 ± 0.02 eV   ΔE 0.60 ± 0.02 eV
2. C=O.CCC(=S)C=S; barrier 1.80 ± 0.02 eV   ΔE 0.63 ± 0.02 eV
3. C=O.CCC(S)=C=S; barrier 2.21 ± 0.02 eV   ΔE 0.98 ± 0.02 eV
4. CCC1(CO)SC1=S; barrier 2.56 ± 0.02 eV   ΔE -0.32 ± 0.02 eV
5. CCC(=S)C(=S)CO; barrier 2.56 ± 0.09 eV   ΔE -0.35 ± 0.02 eV